Easiest reactions found, calculated (gas phase, no zero-point energy; from a machine-learned potential, ±0.6 kcal/mol)

{"reactant": "C=C(NC)N(N)COC", "reactions_kcal_mol": [{"product": "C/N=C(/C)N(N)COC", "barrier": 55, "reaction_energy": -4, "type": "[1,3] hydrogen shift"}]}